Loss of ketene, calculated reaction energy (gas phase, electronic energies; products apart; closed-shell steps only)

(reaction energy; kcal/mol)
C#COC1=C(OCC)CCC1>>C=C=O.CCOC1=C=CCC1  26.7 ± 0.5
C=C(O)O/C=C/C(C)F>>C=C=O.CC(F)/C=C/O  9.7 ± 0.6
C=COC1C=C(O)CC1>>C=C=O.OC1C=CCC1  12.4 ± 0.4
C=C(O)/C=N/CCO>>C=C=O.C=NCCO  26.9 ± 0.6
C=C(O)O/C=C/C(C)F>>C=C=O.CC(F)CC=O  1.7 ± 0.6
C=C(O)C(F)C=O>>C=C=O.O/C=C\F  23.5 ± 0.5
CC(=O)C/C=C/O[Si](C)(C)C>>C/C=C/O[Si](C)(C)C.C=C=O  27.9 ± 0.8